Lowest calculated barriers found (electronic energies, gas phase; products apart)

reaction, barrier, reaction energy (kcal/mol)
C=C=CC1C[SiH2]1>>C=C1C=CC[SiH2]1  30.4 ± 0.5  -48.3 ± 0.4
C=C=CC1C[SiH2]1>>C#C/C=C/C[SiH3]  44.5 ± 0.5  -11.5 ± 0.4
C=C=CC1C[SiH2]1>>C=C[C@@H]1[C@H]2C[Si@@H]12  50.8 ± 2.0  -16.3 ± 0.4
C=C=CC1C[SiH2]1>>C#CC.C1=C[SiH2]1  56.3 ± 0.4  +28.2 ± 0.4
C=C=CC1C[SiH2]1>>C=C=CCC=[SiH2]  58.8 ± 0.4  +10.8 ± 0.4
C=C=CC1C[SiH2]1>>C#C/C=C/[SiH2]C  59.1 ± 0.4  -20.4 ± 0.4